Easiest reactions found, calculated (gas phase, no zero-point energy; machine-learned potential, ±0.03 eV)

reactant: CCC(C)=C=NC(=N)C#CBr
product: CCC(C)(C#N)C(Br)=C=C=N
reaction energy: -1.21 eV
barrier: 0.84 eV

reactant: CCC(C)=C=NC(=N)C#CBr
product: CCC1=C(/N=C(\N)C#CBr)C1
reaction energy: 0.79 eV
barrier: 2.14 eV

reactant: CCC(C)=C=NC(=N)C#CBr
product: C/C=C(C)/C=N\C(=N)C#CBr
reaction energy: -0.40 eV
barrier: 2.82 eV